Calculated relative energies of isomers, eV (gas phase, no zero-point energy; best shapes found)

C=CC1=NOC(C)(O)C1  0.00
C=C/C(CC(C)=O)=N/O  0.25 ± 0.03
C=CC(=C)NOC(C)=O  0.44 ± 0.03
C=C/C(CC(=C)O)=N/O  0.83 ± 0.03
C=CC(CC(C)=O)N=O  1.17 ± 0.03
C=C=C1CC(C)(O)ON1  1.36 ± 0.03

---

OCC1=CCPC1  0.00
C/C(=C\C=P)CO  0.75 ± 0.02
C=C(/C=C\P)CO  1.04 ± 0.02

---

CC[C@]1(O)NN=C(C)[C@H]1C  0.00
CCC(=O)C(C)/C(C)=N/N  0.42 ± 0.03
CCC(=O)[C@H](C)[C@@H](C)N=N  0.69 ± 0.03

---

CC1=CCCC1(C)Cl  0.00
C=C/C(C)=C(\C)CCl  0.91 ± 0.02
C=C/C(C)=C(/C)CCl  0.91 ± 0.02
CCC1(Cl)CC=C1C  1.06 ± 0.02
CC1=CCC1(C)CCl  1.13 ± 0.02

---

CCBS/C=C(/C)[SiH2]F  0.00
CB(CF)S/C=C(/C)[SiH3]  1.93 ± 0.03
CB(CF)S[C@H]1[SiH2][C@@H]1C  2.36 ± 0.03
C[BH-](CF)[S+]1C=C(C)[SiH2]1  2.54 ± 0.03

---

CCC1C=C(C)CCN1  0.00
CC/C=C/C(C)CC=N  0.55 ± 0.03
C=NC(CC)CC(=C)C  0.74 ± 0.03
C=C(C)CC/N=C\CC  0.81 ± 0.03

---

CS[C@]1(N)CN=C(F)[C@H]1Cl  0.00
CSC/C(N)=N/C(F)=C/Cl  0.24 ± 0.03
CSCC(=N)C(Cl)C(=N)F  0.25 ± 0.03
CSC/C(N)=N\C(F)=C/Cl  0.28 ± 0.03
CS/C=C(/N)C(Cl)C(=N)F  0.33 ± 0.03
CSC[C@]1(N)N=C(F)[C@H]1Cl  0.73 ± 0.03

---

N#C/C=C(\[O-])c1ccco1  0.00
N#C/C([O-])=C/c1ccco1  0.06 ± 0.03
N#CC([O-])=C=C1CC=CO1  1.92 ± 0.03

---

N=C1CCCCC1(N)Cl  0.00
C[C@H]1CC(=N)[C@](N)(Cl)C1  0.02 ± 0.03
C=C1NCCCC1(N)Cl  0.43 ± 0.03
C=CCC(N)(Cl)C(C)=N  0.81 ± 0.03
C=CCC(N)(Cl)C(=C)N  0.96 ± 0.03

---

CCCC(O)C=O  0.00
CCOCC(C)=O  0.22 ± 0.01
C=C(O)COCC  0.61 ± 0.01